Isomers by computed energy, kcal/mol (electronic energies, gas phase; best shapes found; from a machine-learned potential, ±0.4 kcal/mol)

COCC[S-]  0.0
CSCC[O-]  12.7
COC[CH-]S  35.8
CO[CH-]CS  52.6